Easiest reactions found, calculated (electronic energies, gas phase; relative to separate molecules; from a machine-learned potential, ±4 kJ/mol)

reaction, reaction energy, barrier (kJ/mol)
CC(=O)CCN.c1c[nH]cn1 -> C[C@@](O)(CCN)[C@@H]1C=NC=N1 | 24 | 168
CC(=O)CCN.c1c[nH]cn1 -> C=C(CCN)OC1CNC=N1 | 81 | 212
CC(=O)CCN.c1c[nH]cn1 -> CC(=O)CCNC1CN=CN1 | 5 | 310
CC#CCN.Oc1ccccc1 -> C/C=C(\CN)C1C=CC=CC1=O | -65 | 156
CC#CCN.Oc1ccccc1 -> CC1=C(CN)[C@]2(O)C=C[C@H]1C=C2 | -26 | 163
CC#CCN.Oc1ccccc1 -> CC1=C(CN)[C@@H]2C=C[C@H]1C(O)=C2 | -17 | 180
CC#CCN.Oc1ccccc1 -> C/C(=C\CN)Oc1ccccc1 | -108 | 219